Calculated reaction energies (gas phase, electronic energies; reactants and products apart)

**C#C[C@@H]1CCC[C@@]1(O)OC**
- C#CC1CCCC1=O.CO: energy change 12.7 ± 0.4 kcal/mol  (loss of methanol)
- C#CC(CCC)C(=O)OC: energy change -6.6 ± 0.4 kcal/mol

**C=C=C(F)NS.O=c1[nH]c(P)cs1**
- O=C1NC(=P)C(C/C=C(/F)NS)S1: energy change -43.5 ± 0.9 kcal/mol  (addition)
- C=C=C(F)NSC1(O)NC(P)=CS1: energy change 5.8 ± 0.9 kcal/mol  (addition)
- C=C/C(F)=N/S.Oc1nc(P)cs1: energy change -25.0 ± 0.9 kcal/mol
- C=C(/C(F)=N\S)C1(P)CSC(=O)N1: energy change -40.4 ± 0.9 kcal/mol  (addition)
- C/C(Oc1nc(P)cs1)=C(\F)NS: energy change -24.0 ± 0.9 kcal/mol  (addition)

**C[C@@]1(O)O[C@@H](Br)[C@H](N=N)CS1**
- CC(=O)SC[C@@H](N=N)[C@@H](O)Br: energy change -5.7 ± 0.8 kcal/mol
- C.N=N[C@@H]1CSC(=O)O[C@H]1Br: energy change 2.1 ± 0.8 kcal/mol  (loss of methane)

**C1=NC2=C(C1)S2**
- C1=C2SC2=NC1: energy change -7.1 ± 0.7 kcal/mol  ([1,5] hydrogen shift)
- S=C1C=CC=N1: energy change -64.8 ± 0.4 kcal/mol